Lowest calculated barriers found (gas phase, no zero-point energy; relative to separate molecules; from a machine-learned potential, ±0.02 eV)

NC1CC2=C1C2
→ C=C1C/C1=C/N: barrier 0.62 eV, reaction energy -2.22 eV  (ring opening)

C=C(C)O.C=CN(C)C
→ CC(=O)CC(C)N(C)C: barrier 0.93 eV, reaction energy -1.28 eV  (addition)
→ CC(=O)CCCN(C)C: barrier 1.55 eV, reaction energy -1.30 eV  (addition)
→ C=C(O)CC(C)N(C)C: barrier 1.66 eV, reaction energy -0.72 eV  (addition)
→ C=C(C)OCCN(C)C: barrier 2.71 eV, reaction energy -0.41 eV  (addition)

C=CC.C=CC(=C)OC
→ COC1=CCCC(C)C1: barrier 1.12 eV, reaction energy -1.92 eV  ([4+2] cycloaddition)
→ C=CCCCC(=C)OC: barrier 1.48 eV, reaction energy -0.91 eV  (addition)
→ C=CCC(C)(C=C)OC: barrier 1.85 eV, reaction energy -0.66 eV  (addition)